[R]CSSCCl: calculated barriers for 7 substituents R (electronic energies, gas phase; closed-shell steps only; lowest routes found; machine-learned potential, ±0.6 kcal/mol)

R = aminomethyl: NCCSSCCl → NCCS.S=CCl

barrier, kcal/mol
NCCSSCCl → NCCS.S=CCl: 70.6
CSSCCl → CS.S=CCl: 69.9
CC(=O)CCSSCCl → CC(=O)CCS.S=CCl: 70.4
CN(C)CSSCCl → CN(C)CS.S=CCl: 74.6
FC(F)(F)CSSCCl → FC(F)(F)CS.S=CCl: 71.7
N#CCCSSCCl → N#CCCS.S=CCl: 72.6
O=C(O)CCSSCCl → O=C(O)CCS.S=CCl: 70.5